Lowest calculated barriers found (gas phase, no zero-point energy; reactants and products apart; closed-shell steps only; machine-learned potential, ±0.018 eV)

reactant: CCCOC.[SiH4]
product: C.CCCO[SiH3]
barrier: 2.93 eV
reaction energy: -1.84 eV

reactant: CCCOC.[SiH4]
product: CCC.CO[SiH3]
barrier: 2.93 eV
reaction energy: -1.60 eV

reactant: CCCOC.[SiH4]
product: COCC(C)[SiH3].[H][H]
barrier: 3.49 eV
reaction energy: 0.31 eV

reactant: CCCOC.[SiH4]
product: CCCOC[SiH3].[H][H]
barrier: 3.60 eV
reaction energy: 0.37 eV

reactant: CCCOC.[SiH4]
product: CCC([SiH3])OC.[H][H]
barrier: 3.61 eV
reaction energy: 0.45 eV